Computed reactions and their energies (gas phase, no zero-point energy; products apart; machine-learned potential, ±0.5 kcal/mol)

Reactions of CC(F)(Br)C#CN
1. CC(F)=C=C(N)Br; ΔE -3.0 kcal/mol
2. C/C(F)=C(/Br)[C]N; ΔE +3.5 kcal/mol
3. CC(Br)=C=C(N)F; ΔE -4.2 kcal/mol
4. CC(Br)=C=C=N.F; ΔE +10.6 kcal/mol
5. C=C(Br)C#CN.F; ΔE +13.0 kcal/mol